Reactions found by calculation (electronic energies, gas phase; reactants and products apart; closed-shell steps only)

CC[CH:3]([N:2](C)C=[CH2:1])[OH:4]>>C/[N:2]=C/[CH3:1].CC[CH:3]=[O:4]
broken N2–C3, O4–H5; formed C1–H5
activation energy 34.0 ± 0.6 kcal/mol, energy change 9.5 ± 0.6 kcal/mol

C=C[N:1](C)[CH:2](CC)[OH:3]>>C=C[NH:1]C.CC[CH:2]=[O:3]
broken N1–C2, O3–H4; formed N1–H4
activation energy 44.6 ± 0.6 kcal/mol, energy change 13.9 ± 0.6 kcal/mol

C=CN(C)[CH:1]([OH:2])[CH2:3]C>>C=CN(C)[CH:1]=[O:2].C[CH3:3]
broken C1–C3, O2–H4; formed C3–H4
activation energy 79.5 ± 0.6 kcal/mol, energy change -2.0 ± 0.6 kcal/mol

CCC(N(C)[CH:2]=[CH2:1])[OH:3]>>CCC1N(C)[CH2:2][CH2:1][O:3]1
broken O3–H4; formed C1–O3, C2–H4
activation energy 81.3 ± 0.6 kcal/mol, energy change -2.6 ± 0.6 kcal/mol

---

CO[C:3](C)(/C=[N:4]\C)[O:2][CH2:1]C>>CO/[C:3](C)=C\[NH:4]C.C[CH:1]=[O:2]
broken C1–H5, O2–C3; formed N4–H5
activation energy 59.6 ± 0.7 kcal/mol, energy change 10.9 ± 0.7 kcal/mol

CCO[C:1](C)(/C=N\[CH3:2])[O:3]C>>CCO/[C:1](C)=C\N=[CH2:2].C[OH:3]
broken C1–O3, C2–H4; formed O3–H4
activation energy 65.7 ± 0.7 kcal/mol, energy change 15.9 ± 0.7 kcal/mol

CC[O:1][C:2](/C=N\C)(OC)[CH3:3]>>C/N=C\[C:2](OC)=[CH2:3].CC[OH:1]
broken O1–C2, C3–H4; formed O1–H4
activation energy 74.6 ± 0.7 kcal/mol, energy change 19.3 ± 0.7 kcal/mol

CC[O:1][C:2](C)(/C=N\[CH3:3])OC>>CC[OH:1].CO/[C:2](C)=C/N=[CH2:3]
broken O1–C2, C3–H4; formed O1–H4
activation energy 75.7 ± 0.7 kcal/mol, energy change 13.7 ± 0.7 kcal/mol

CCO[C:1](C)(/[CH:2]=N\C)[O:3]C>>CCO[C:1](C)=[C:2]=NC.C[OH:3]
broken C1–O3, C2–H4; formed O3–H4
activation energy 79.5 ± 0.7 kcal/mol, energy change 29.6 ± 0.7 kcal/mol

COC(C)(OC[CH3:1])/[CH:2]=[N:3]\C>>CO[C@]1(C)OC[CH2:1][C@@H:2]1[NH:3]C
broken C1–H4; formed C1–C2, N3–H4
activation energy 89.1 ± 0.7 kcal/mol, energy change -16.9 ± 0.7 kcal/mol

---

BrC1/C(=N/[CH2:2][SH:1])[NH:3]1>>BrC1C(N=[CH2:2])=[N:3]1.[SH2:1]
broken S1–C2, N3–H4; formed S1–H4
activation energy 37.0 ± 0.5 kcal/mol, energy change 17.8 ± 0.5 kcal/mol

---

C[C@@H]1O/[C:2](=[C:1](/C)O)[C@@H]1[SH:3]>>C[C@@H]1O[C@@:2]2([C@H:1](C)O)[C@@H]1[S:3]2
broken S3–H4; formed C1–H4, C2–S3
activation energy 44.4 ± 0.7 kcal/mol, energy change 3.5 ± 0.6 kcal/mol

C/C(O)=[C:1]1/[O:2][C@@H:3](C)[C@H:4]1S>>CC(O)=[C:1]=[CH:4]S.C[CH:3]=[O:2]
broken C1–O2, C3–C4
activation energy 66.9 ± 0.7 kcal/mol, energy change 22.3 ± 0.6 kcal/mol

---

C[C:1]1=N[CH2:2]S1.OC(S)[CH:4]=[NH:3]>>C[C@:1]1([C@H:4]([C@H](O)S)[NH2:3])N=[CH:2]S1
broken C2–H5; formed C1–C4, H5–N3
activation energy 39.2 ± 0.7 kcal/mol, energy change -17.1 ± 0.7 kcal/mol

---

FC1(Cl)O[C:4]1=[CH2:3].NC(=[O:1])[OH:2]>>NC([O:1][C@@:4]1([CH3:3])O[C@]1(F)Cl)=[O:2]
broken O2–H5; formed O1–C4, H5–C3
activation energy 29.2 ± 0.7 kcal/mol, energy change -29.5 ± 0.7 kcal/mol

FC1(Cl)O[C:4]1=[CH2:3].OC([NH2:1])=[O:2]>>OC(=[NH:1])[O:2][C@@:4]1([CH3:3])O[C@]1(F)Cl
broken N1–H5; formed O2–C4, H5–C3
activation energy 52.0 ± 0.7 kcal/mol, energy change -8.9 ± 0.7 kcal/mol

FC1(Cl)O[C:4]1=[CH2:3].OC([NH2:1])=[O:2]>>OC(=[NH:1])[O:2][CH2:3][C@H:4]1O[C@]1(F)Cl
broken N1–H5; formed O2–C3, H5–C4
activation energy 59.9 ± 0.7 kcal/mol, energy change -2.3 ± 0.7 kcal/mol

---

C/C=C1\CO[CH:1]([OH:2])[O:3]1>>C/C=C(\CO[CH:1]=[O:2])[OH:3]
broken C1–O3, O2–H4; formed O3–H4
activation energy 42.1 ± 0.3 kcal/mol, energy change -6.0 ± 0.3 kcal/mol

C/C=C1\C[O:1][CH:2]([OH:3])O1>>C/C=C(\C[OH:1])O[CH:2]=[O:3]
broken O1–C2, O3–H4; formed O1–H4
activation energy 43.3 ± 0.3 kcal/mol, energy change -1.7 ± 0.3 kcal/mol

C/[CH:1]=C1\CO[CH:2]([OH:3])[O:4]1>>C[CH2:1]C(CO[CH:2]=[O:3])=[O:4]
broken C2–O4, O3–H5; formed C1–H5
activation energy 44.6 ± 0.3 kcal/mol, energy change -15.8 ± 0.3 kcal/mol

C/[CH:1]=C1\[CH2:2][O:3][CH:4](O)[O:5]1>>C[CH:1]1C(=[O:5])[CH2:2]1.O[CH:4]=[O:3]
broken C2–O3, C4–O5; formed C1–C2
activation energy 55.2 ± 0.4 kcal/mol, energy change 21.8 ± 0.3 kcal/mol

---

CC(O)C=[C:2]=S.CC/N=N\C#[CH:1]>>CCN=[N+]=C=[CH:1]/[C:2]([S-])=C/C(C)O
formed C1–C2
activation energy 18.0 ± 0.8 kcal/mol, energy change -17.4 ± 2.2 kcal/mol

CC(O)C=[C:2]=S.CC/N=N\C#[CH:1]>>CCN=[N+]=C=[CH:1]/[C:2]([S-])=C\C(C)O
formed C1–C2
activation energy 29.3 ± 2.2 kcal/mol, energy change -9.4 ± 2.2 kcal/mol

CC(C=C=S)[OH:3].CC/[N:2]=N\C#[CH:1]>>CC[NH:2]N=C=[CH:1][O:3]C(C)C=C=S
broken O3–H4; formed C1–O3, N2–H4
activation energy 52.6 ± 0.8 kcal/mol, energy change -25.6 ± 0.8 kcal/mol

CC(C=C=S)[OH:3].CC/[N:2]=N\C#[CH:1]>>CC[N:2](N=C=[CH2:1])[O:3]C(C)C=C=S
broken O3–H4; formed C1–H4, N2–O3
activation energy 66.3 ± 0.8 kcal/mol, energy change -6.3 ± 0.8 kcal/mol